Isomers by computed energy, kcal/mol (gas phase, no zero-point energy; best shapes found; from a machine-learned potential, ±0.3 kcal/mol)

| isomer | energy |
|---|---|
| CO[C@@H](Br)[C@H](Cl)C(C)=O | 0.0 |
| CO[C@@H](Br)[C@@](C)(Cl)C=O | 4.3 |
| CO/C(Br)=C/C(C)(O)Cl | 12.6 |
| C=C(Cl)[C@H](O)[C@H](Br)OC | 12.8 |
| CO[C@@H](Br)[C@H]1O[C@]1(C)Cl | 23.3 |

| isomer | energy |
|---|---|
| C=C(O)C(=C)C(C)=O | 0.0 |
| C=CC(C)(O)C=C=O | 11.2 |
| C=C1C(O)=CC1(C)O | 19.8 |
| C=C=C(O)/C=C(/C)O | 21.8 |
| C[C@]1(O)[C@@H]2C(=O)[C@]21C | 28.5 |
| CC1=C(O)[C@@H]2O[C@]12C | 47.8 |
| CC1=CC(O)=C1CO | 57.1 |